Calculated barriers (gas phase, electronic energies; relative to separate molecules; from a machine-learned potential)

# C=CC/C=C\SC=O
  C=C/C=C/C=S.C=O   Ea = 218 ± 2 kJ/mol
  C=C/C=C\C=S.C=O   Ea = 231 ± 2 kJ/mol
  O=CS/C=C\C1CC1   Ea = 286 ± 3 kJ/mol
  O=CS[C@H]1C[C@H]2C[C@H]21   Ea = 289 ± 9 kJ/mol


# NC(=S)CCS.O=c1[nH][nH]c(=S)o1
  NC(S)(CCS)Oc1n[nH]c(=S)o1   Ea = 63 ± 4 kJ/mol
  N=C(CCS)SC1(O)NNC(=S)O1   Ea = 172 ± 4 kJ/mol
  OC1(NC(=S)CCS)NNC(=S)O1   Ea = 200 ± 4 kJ/mol